Computed reactant, transition state and product (gas phase, electronic energies; from a machine-learned potential, ±2 kJ/mol)

[N-]=[N+]=NC(=O)/C=C\Br → N#N.O=C=N/C=C\Br (loss of nitrogen)

Reactant (Å):
C 0.08 1.13 -0.12
C -0.61 1.28 -1.25
C 0.39 -0.07 0.68
O 1.10 -0.01 1.66
N -0.19 -1.27 0.21
N 0.12 -2.24 0.93
N 0.33 -3.18 1.52
Br -1.46 -0.02 -2.29
H 0.50 2.02 0.31
H -0.73 2.27 -1.68

Transition state (Å), 115 kJ/mol above it:
C -0.05 1.16 -0.10
C -0.41 1.29 -1.38
C 0.50 -0.14 0.51
O 1.67 -0.39 0.68
N -0.67 -0.70 0.74
N -0.17 -2.24 1.47
N -0.18 -3.24 1.93
Br -0.47 -0.11 -2.61
H -0.05 2.02 0.55
H -0.66 2.25 -1.81

Product (Å), at -251 kJ/mol:
C -0.21 1.31 0.18
C -0.59 1.14 -1.09
C 1.47 -0.36 0.62
O 2.22 -1.25 0.56
N 0.76 0.58 0.86
N -1.30 -2.09 0.73
N -0.97 -3.07 1.08
Br 0.15 -0.17 -2.20
H -0.67 2.08 0.77
H -1.35 1.75 -1.54

Changing bonds at start, saddle and product (Å; atoms numbered as listed): C1–C3 1.47, 1.53, 2.41; N5–N6 1.25, 1.78, 3.38; C1–N5 2.44, 2.13, 1.38